Calculated reaction energies (gas phase, no zero-point energy; relative to separate molecules; from a machine-learned potential, ±0.03 eV)

O=C(O)CC1=CC1.c1ccncc1

| product | reaction energy (eV) |
|---|---|
| O=C(O)C[C@]12C[C@H]1[C@H]1C=C[C@@H]2C=N1 | -1.20 |
| O=C(O)CC1=C[C@H]1[C@H]1C=CN=CC1 | +0.22 |
| O=C(O)CC1(C2C=CC=NC2)C=C1 | +0.39 |

NC(=O)C1=CC1.c1ccncc1

| product | reaction energy (eV) |
|---|---|
| NC(=O)[C@]12C[C@H]1[C@@H]1C=C[C@H]2N=C1 | -1.28 |
| NC(=O)C1=C[C@H]1[C@H]1C=CC=NC1 | +0.34 |

BrC1=CC1.c1ccncc1

| product | reaction energy (eV) |
|---|---|
| Br[C@]12C[C@H]1[C@@H]1C=C[C@H]2N=C1 | -1.27 |
| Br[C@]12C[C@H]1[C@@H]1C=C[C@H]2C=N1 | -1.27 |
| Br[C@]12C[C@H]1N1C=CC2C=C1 | -0.34 |
| BrC1=C[C@H]1[C@@H]1C=CN=CC1 | +0.31 |
| BrC1=C[C@H]1[C@H]1C=NC=CC1 | +0.32 |
| BrC1(C2C=CN=CC2)C=C1 | +0.03 |

C#CCC1=CC1.c1ccncc1

| product | reaction energy (eV) |
|---|---|
| C#CC[C@]12C[C@H]1[C@@H]1C=C[C@H]2C=N1 | -1.22 |
| C1=C[C@H]2C=N[C@@H]1C=C2CC1=CC1 | -0.63 |
| C(=CC1=CC1)=CC1C=CN=CC1 | +0.15 |

C=CC1=CC1.c1ccncc1

| product | reaction energy (eV) |
|---|---|
| C=C[C@]12C[C@H]1[C@@H]1C=C[C@H]2C=N1 | -1.00 |
| C1=C[C@H]2C[C@H](C3=CC3)[C@@H]1C=N2 | -0.10 |
| C(Cc1ccccn1)=C1CC1 | -1.64 |

COC1=CC1.c1ccncc1

| product | reaction energy (eV) |
|---|---|
| CO[C@]12C[C@H]1[C@@H]1C=C[C@H]2C=N1 | -1.09 |
| COC1=C[C@H]1[C@H]1C=NC=CC1 | +0.35 |
| COC1=C[C@H]1[C@@H]1C=CCN=C1 | +0.36 |